Loss of hydrogen bromide, calculated reaction energy (gas phase, no zero-point energy; products apart; closed-shell steps only; machine-learned potential, ±0.7 kcal/mol)

reaction energy in kcal/mol
- C=C=C(SC)C(C)(Br)NC#N → Br.C=C=C(SC)/C(C)=N/C#N: 12.5
- C=C(C)C(O)(Br)/C=N/C → Br.C=C(C)C(=O)/C=N/C: 12.3
- BrC1CCCC1 → Br.C1=CCCC1: 20.8
- FC[C@@H]1CC[C@@H](Br)C1 → Br.FCC1CC=CC1: 20.9
- FC(F)[C@@H]1CC[C@@H](Br)C1 → Br.FC(F)C1CC=CC1: 20.7
- FC(F)(F)O[C@@H]1CC[C@H](Br)C1 → Br.FC(F)(F)OC1CC=CC1: 19.4